Substituent effects on [R]C1=CCC1 with pyridine ([4+2] cycloaddition), calculated (gas phase, no zero-point energy; relative to separate molecules; lowest routes found; ±4 kJ/mol)

R = allyl: C=CCC1=CCC1.c1ccncc1 → C=CC[C@]12CC[C@H]1[C@@H]1C=C[C@H]2C=N1

barrier, reaction energy (kJ/mol)
R = methylthio, 125, -31
R = hydroxymethyl, 125, -44
R = methoxymethyl, 114, -50
R = allyl, 124, -42
R = cyclobutyl, 121, -41
R = H, 115, -47